Loss of methanol, calculated barrier and reaction energy (gas phase, no zero-point energy; products apart; closed-shell steps only; from a machine-learned potential, ±0.6 kcal/mol)

(barrier, reaction energy; kcal/mol)
COC(C)(S)CNO | C=C(S)CNO.CO | 64 | +21
COC(CN)CCCCN | CO.NC/C=C/CCCN | 71 | +17
C=CC(=O)N(C)OC | C=CC(=O)N=C.CO | 65 | -10
C=CC(C)(CCN)OC | C=C/C(C)=C\CN.CO | 65 | +13
CON(CC=O)C1=CCCO1 | CO.O=C/C=N/C1=CCCO1 | 56 | -23
C=C(C)C(OC)(OC)C(C)C | C=C(C)C(OC)=C(C)C.CO | 70 | +15